Computed reactions and their energies (gas phase, no zero-point energy; products apart; closed-shell steps only)

Start: C=NC1CC1=N
1. C=C1C=NCN1; ΔE = -40.0 ± 0.4 kcal/mol
2. N=C1C=NCC1; ΔE = -44.7 ± 0.4 kcal/mol
3. C/N=C\CC#N; ΔE = -37.6 ± 0.4 kcal/mol
4. C#N.NC1=CC1; ΔE = 14.6 ± 0.4 kcal/mol
5. C=NCCC#N; ΔE = -39.8 ± 0.4 kcal/mol
6. C=NC(C)C#N; ΔE = -39.4 ± 0.4 kcal/mol

---

Start: C=NC1CCN(CC)C1=C
1. C=C.C=NC1CCN=C1C; ΔE = 15.8 ± 0.7 kcal/mol
2. C#CN(CC)CC/C=N/C; ΔE = 36.4 ± 0.7 kcal/mol
3. C=C.C=NC1CCNC1=C; ΔE = 24.5 ± 0.7 kcal/mol
4. C=NC(CC)C(=C)/N=C\C; ΔE = 9.8 ± 0.7 kcal/mol

---

Start: N=C1N=CCP1
1. NC1=PCC=N1; ΔE = -7.2 ± 0.4 kcal/mol
2. N#CPCC=N; ΔE = 1.2 ± 0.4 kcal/mol
3. N=C1[N-]CC=[PH+]1; ΔE = 63.6 ± 2.1 kcal/mol
4. N=C1[NH+]=CC[P-]1; ΔE = 20.9 ± 0.4 kcal/mol
5. N=C1N[C]CP1; ΔE = 35.1 ± 0.5 kcal/mol
6. N=C=PCC=N; ΔE = 20.8 ± 0.4 kcal/mol